Lowest calculated barriers found (gas phase, no zero-point energy; products in contact; ±0.7 kcal/mol)

reactant: CNC1=C=NNC(O)=C1Br
product: CN/C(C#N)=C(\Br)C(=N)O
barrier: 2.4 kcal/mol
reaction energy: -46.4 kcal/mol

reactant: CNC1=C=NNC(O)=C1Br
product: C/N=c1/cn[nH]c(O)c1Br
barrier: 22.4 kcal/mol
reaction energy: -31.3 kcal/mol

reactant: CNC1=C=NNC(O)=C1Br
product: C/[NH+]=C1\C2=NNC(O)=C21.[Br-]
barrier: 33.6 kcal/mol
reaction energy: +28.6 kcal/mol